Lowest calculated barriers found (gas phase, electronic energies; relative to separate molecules; products apart, ions in contact)

C#CC(S)BN.CC1=C(F)S1
  C[C@@]1(C(F)=S)C=C1[C@H](S)BN   barrier 18 ± 2 kcal/mol, ΔE = -56 ± 1 kcal/mol


OC(=[OH+])CF
  O=C([OH2+])CF   barrier 54 ± 1 kcal/mol, ΔE = 22 ± 1 kcal/mol  ([1,3] hydrogen shift)
  F.[OH+]=C1CO1   barrier 55 ± 1 kcal/mol, ΔE = 39 ± 1 kcal/mol  (loss of hydrogen fluoride)
  CF.O=C=[OH+]   barrier 100 ± 1 kcal/mol, ΔE = 45 ± 1 kcal/mol  (loss of fluoromethane)


C=C(O)C(=O)CCC
  CCCC1(O)CC1=O   barrier 44 ± 1 kcal/mol, ΔE = 35 ± 1 kcal/mol
  CCCC(=O)C(C)=O   barrier 67 ± 1 kcal/mol, ΔE = -4 ± 1 kcal/mol  ([1,3] hydrogen shift)
  CCC/C(O)=C1\CO1   barrier 69 ± 2 kcal/mol, ΔE = 44 ± 1 kcal/mol
  C=CC.CC(O)=C=O   barrier 77 ± 1 kcal/mol, ΔE = 48 ± 1 kcal/mol  (loss of propene)
  C#CC(=O)CCC.O   barrier 90 ± 1 kcal/mol, ΔE = 38 ± 1 kcal/mol  (loss of water)
  C=C=O.CCCC=O   barrier 107 ± 1 kcal/mol, ΔE = 26 ± 1 kcal/mol  (loss of ketene)


O=C(Cl)N1CN=CC1=S
  O=C(Cl)SC1=NCN=C1   barrier 37 ± 1 kcal/mol, ΔE = 7 ± 1 kcal/mol  ([1,3] shift of a group)
  O=C(Cl)n1c[nH+]cc1[S-]   barrier 58 ± 1 kcal/mol, ΔE = 13 ± 1 kcal/mol  ([1,2] hydrogen shift)
  O=C(Cl)N1CN=C=C1S   barrier 71 ± 1 kcal/mol, ΔE = 64 ± 1 kcal/mol  ([1,3] hydrogen shift)
  O=C(Cl)n1cncc1S   barrier 77 ± 1 kcal/mol, ΔE = -3 ± 1 kcal/mol  ([1,5] hydrogen shift)
  O=CCl.S=C1C=NC=N1   barrier 88 ± 1 kcal/mol, ΔE = 37 ± 1 kcal/mol


C[C@@H]1[C@H](O)OC1(C)C
  CC(C=O)C(C)(C)O   barrier 40 ± 1 kcal/mol, ΔE = -10 ± 1 kcal/mol
  CC=C(C)C.O=CO   barrier 48 ± 1 kcal/mol, ΔE = -3 ± 1 kcal/mol  (retro-[2+2] cycloaddition)
  C/C=C\O.CC(C)=O   barrier 57 ± 1 kcal/mol, ΔE = 10 ± 1 kcal/mol  (retro-[2+2] cycloaddition)


C=C(C=O)ON.NO/C(O)=N/O
  NOC1(C=O)CN1.O=C(O)NO   barrier 23 ± 1 kcal/mol, ΔE = -42 ± 1 kcal/mol
  CC(C=O)(ON)O/C(=N\O)ON   barrier 29 ± 1 kcal/mol, ΔE = -11 ± 1 kcal/mol  (addition)
  C=C(ON)[C@@H](O)[C@@](O)(N=O)ON   barrier 30 ± 1 kcal/mol, ΔE = 7 ± 1 kcal/mol  (addition)
  C=C(ON)C(O)O/C(=N\O)ON   barrier 34 ± 1 kcal/mol, ΔE = -4 ± 1 kcal/mol  (addition)
  NOC(=O)N(O)CC(C=O)ON   barrier 42 ± 1 kcal/mol, ΔE = -26 ± 1 kcal/mol  (addition)